Computed reactions and their energies (electronic energies, gas phase; relative to separate molecules; products in contact; from a machine-learned potential, ±0.8 kcal/mol)

Reactant: FC1=COCS1.S=c1nc[nH]o1
Product: FC1=[S+]COC1.[S-]c1ncno1
Reaction energy: -2.9 kcal/mol

Reactant: FC1=COCS1.S=c1nc[nH]o1
Product: F[C@@]12SCO[C@@H]1[C@H]1N=C(ON1)S2
Reaction energy: +12.1 kcal/mol